Loss of hydrogen sulfide: 10 computed examples (gas phase, no zero-point energy; products apart; closed-shell steps only)

(barrier, reaction energy; kcal/mol)
CC(S)CSC(C)C | C=CCSC(C)C.S | 69.0 ± 0.6 | 21.7 ± 0.6
C=C=CC(C)(C)S | C=C=CC(=C)C.S | 60.7 ± 2.1 | 17.7 ± 0.5
CC(CS)/C(N)=C/S | C=C(C)/C(N)=C/S.S | 74.7 ± 0.6 | 17.3 ± 0.6
CSC(C)(S)CP | C=C(CP)SC.S | 56.5 ± 0.5 | 18.8 ± 0.5
O=C(OCF)OCCS | C=COC(=O)OCF.S | 79.8 ± 0.7 | 23.7 ± 0.6
CC[C@](S)(CO)[C@@H](C)O | C/C=C(/CO)C(C)O.S | 74.6 ± 0.7 | 23.8 ± 0.6
CC[C@](S)(CO)[C@@H](C)O | CC/C(CO)=C(\C)O.S | 68.3 ± 0.7 | 17.7 ± 0.6
CC[C@](S)(NC)[C@H](C)Cl | CC/C(=N\C)C(C)Cl.S | 35.4 ± 0.6 | 13.4 ± 0.6
COC[C@H](CN)N(C)[C@H](O)S | COCC(CN)N(C)C=O.S | 16.0 ± 0.8 | -7.5 ± 0.8
CC#CCOC(C)C(C)(C)S | C=C(C)C(C)OCC#CC.S | 68.3 ± 0.8 | 21.3 ± 0.8